Computed reactions and barriers (gas phase, no zero-point energy; closed-shell steps only; from a machine-learned potential, ±0.5 kcal/mol)

ON=[C:1]=C1C=C[CH2:2]1 → O/N=[CH:1]/C1=[CH:2]C=C1 ([1,3] hydrogen shift): broken C2-H3; formed C1-H3; activation energy 76.3 kcal/mol   energy change 13.1 kcal/mol